[1,4] hydrogen shift, calculated barrier and reaction energy (gas phase, no zero-point energy)

barrier, reaction energy in eV
- C=CCC([O-])CO → C=CCC(O)C[O-]: 0.19 ± 0.01, 0.07 ± 0.01
- C=CCC([O-])CC(C)=O → C=[C-]CC(O)CC(C)=O: 1.13 ± 0.02, 1.06 ± 0.02
- C=CCC([O-])CN → C=[C-]CC(O)CN: 1.02 ± 0.02, 0.93 ± 0.02
- C=CCC([O-])C1CC1 → C=CC[C@@H](O)[C@H]1[CH-]C1: 1.04 ± 0.01, 1.03 ± 0.01
- C=CCC([O-])C(=O)OC → C=[C-]CC(O)C(=O)OC: 1.11 ± 0.02, 1.04 ± 0.02
- C=C(CF)CC([O-])c1ccc(C(F)(F)F)cc1 → C=C(CF)CC(O)c1[c-]cc(C(F)(F)F)cc1: 0.93 ± 0.05, 0.84 ± 0.05
- C=CCC([O-])c1cccs1 → C=CCC(O)c1[c-]ccs1: 0.91 ± 0.03, 0.62 ± 0.03
- C=CCC([O-])C=O → C=[C-]CC(O)C=O: 1.07 ± 0.01, 1.04 ± 0.01
- [NH2+]=C/C([SiH2-])=C1/CCS1 → N=CC(=[SiH2])C1CCS1: 1.31 ± 0.09, -0.72 ± 0.09
- C=CCC([O-])C(C)=O → C=CCC(O)C(=C)[O-]: 0.70 ± 0.01, -0.37 ± 0.01
- C=CCC([O-])c1ccc(C#N)cc1 → C=[C-]CC(O)c1ccc(C#N)cc1: 1.14 ± 0.04, 1.10 ± 0.04
- C=CCC([O-])c1ccc(C)cc1 → C=[C-]CC(O)c1ccc(C)cc1: 1.06 ± 0.02, 0.99 ± 0.02
- C=CCC[O-] → C=[C-]CCO: 0.94 ± 0.01, 0.77 ± 0.01
- C=CCC([O-])c1ccncc1 → C=[C-]CC(O)c1ccncc1: 1.10 ± 0.03, 1.05 ± 0.03
- C=CC[C@@H]([O-])[C@H]1CO1 → C=[C-]C[C@@H](O)[C@H]1CO1: 1.02 ± 0.01, 0.93 ± 0.01